Lowest calculated barriers found (gas phase, no zero-point energy; relative to separate molecules; products apart, ions in contact; machine-learned potential)

# OCS/C(=C/S)C(F)Cl
1. Cl.OCS/C(C=S)=C/F; barrier 29.1 ± 0.6 kcal/mol, energy change 16.8 ± 0.6 kcal/mol  (loss of hydrogen chloride)
2. F.OCS/C(C=S)=C\Cl; barrier 35.1 ± 0.6 kcal/mol, energy change 8.3 ± 0.6 kcal/mol  (loss of hydrogen fluoride)
3. F.OCS/C(C=S)=C/Cl; barrier 38.6 ± 0.6 kcal/mol, energy change 8.5 ± 0.6 kcal/mol  (loss of hydrogen fluoride)
4. C=O.FC(Cl)C(=S)CS; barrier 39.6 ± 0.6 kcal/mol, energy change 19.8 ± 0.6 kcal/mol  (loss of formaldehyde)
5. C=O.FC(Cl)/C(S)=C\S; barrier 53.9 ± 0.6 kcal/mol, energy change 18.8 ± 0.6 kcal/mol  (loss of formaldehyde)

# C=C(Cl)OCO.N#CC1(F)C=N1
1. C=C(Cl)OCOC(=N)C1(F)C=N1; barrier 54.7 ± 0.9 kcal/mol, energy change -15.1 ± 0.8 kcal/mol  (addition)
2. OCOC1(Cl)CN=C=C(F)C=N1; barrier 57.2 ± 0.8 kcal/mol, energy change -11.6 ± 0.8 kcal/mol

# CO[C@@H]1C=CC=C(F)[C@H]1F
1. COC1=CC=C[C@H](F)[C@H]1F; barrier 44.5 ± 0.7 kcal/mol, energy change -6.1 ± 0.7 kcal/mol  ([1,5] hydrogen shift)
2. CO/C=C/C=C\C(F)=C/F; barrier 45.1 ± 0.7 kcal/mol, energy change 15.3 ± 0.7 kcal/mol  (ring opening)
3. COc1cccc(F)c1.F; barrier 45.6 ± 0.7 kcal/mol, energy change -28.0 ± 0.7 kcal/mol  (loss of hydrogen fluoride)
4. C=O.FC1=CCC=CC1F; barrier 46.4 ± 0.7 kcal/mol, energy change 7.8 ± 0.7 kcal/mol  (loss of formaldehyde)
5. COC1CC=CC(F)=C1F; barrier 47.1 ± 0.7 kcal/mol, energy change 0.4 ± 0.7 kcal/mol  ([1,5] hydrogen shift)
6. CO[C@@]1(F)C=CC=C[C@@H]1F; barrier 53.7 ± 0.7 kcal/mol, energy change -7.7 ± 0.7 kcal/mol  ([1,5] shift of a group)
7. CO[C@H]1C=C(F)C=C[C@@H]1F; barrier 57.1 ± 0.7 kcal/mol, energy change -1.4 ± 0.7 kcal/mol  ([1,5] shift of a group)

# C=C(SC)C(=O)N=O
1. C=[S+]C(=C)/C([O-])=N\O; barrier 41.6 ± 2.1 kcal/mol, energy change 41.0 ± 2.1 kcal/mol  ([1,6] hydrogen shift)
2. C=[S+]C(=C)C=O.[N-]=O; barrier 54.6 ± 2.1 kcal/mol, energy change 35.2 ± 2.1 kcal/mol